Easiest reactions found, calculated (gas phase, electronic energies; reactants and products apart; machine-learned potential)

{"reactant": "CN1[C@@H](Cl)[C@H]1N.CSC1=NC1", "reactions_kcal_mol": [{"product": "CS[C@]1(N[C@@H]2[C@H](Cl)N2C)CN1", "reaction_energy": -21, "barrier": 39, "error": 1, "type": "addition"}]}

* * *

{"reactant": "C/C=C(\\Cl)CN.CCC([SiH3])S", "reactions_kcal_mol": [{"product": "CC[C@H]([SiH3])S[C@H](C)[C@@H](Cl)CN", "reaction_energy": -19, "barrier": 48, "error": 1, "type": "addition"}, {"product": "CC[C@H](S)[SiH2][C@@](Cl)(CC)CN", "reaction_energy": -28, "barrier": 54, "error": 1, "type": "addition"}, {"product": "CC[C@H](S)[SiH2][C@@H](C)[C@H](Cl)CN", "reaction_energy": -28, "barrier": 61, "error": 1, "type": "addition"}, {"product": "CC[C@H](S)[SiH2][C@H](C)[C@@H](Cl)CN", "reaction_energy": -28, "barrier": 63, "error": 1, "type": "addition"}]}

* * *

{"reactant": "CCC1=C(SC)C1(C)Br", "reactions_kcal_mol": [{"product": "Br.C/C=C1C(C)=C/1SC", "reaction_energy": 29, "barrier": 25, "error": 1, "type": "loss of hydrogen bromide"}, {"product": "C.C/C=C1C(Br)=C/1SC", "reaction_energy": 36, "barrier": 96, "error": 1, "type": "loss of methane"}]}

* * *

{"reactant": "N#Cc1ccc(C2CO2)cc1.O=[O+][O-]", "reactions_kcal_mol": [{"product": "N#CC1=C[C@H]2OOO[C@@]2([C@H]2CO2)C=C1", "reaction_energy": -20, "barrier": 17, "error": 1, "type": "[3+2] cycloaddition"}, {"product": "N#Cc1ccc(C2CO2)c(OOO)c1", "reaction_energy": -43, "barrier": 37, "error": 2, "type": "addition"}]}

* * *

{"reactant": "FC(F)(F)C1CO1.P", "reactions_kcal_mol": [{"product": "FC(F)(F)C1C[PH3]O1", "reaction_energy": -18, "barrier": 50, "error": 1}]}

* * *

{"reactant": "CS(=O)(=O)C1CO1.c1cc[nH]c1", "reactions_kcal_mol": [{"product": "CS(=O)(=O)C(CO)c1ccc[nH]1", "reaction_energy": -46, "barrier": 55, "error": 2}, {"product": "C=S(=O)(OC1CC=CN1)C1CO1", "reaction_energy": 51, "barrier": 61, "error": 1, "type": "addition"}, {"product": "CS(=O)(O)(c1cc[nH]c1)C1CO1", "reaction_energy": 54, "barrier": 73, "error": 1, "type": "addition"}]}

* * *

{"reactant": "C=CN(C)C.CC(=O)CC1CO1", "reactions_kcal_mol": [{"product": "CC(=O)[C@H]([C@H](C)N(C)C)[C@@H]1CO1", "reaction_energy": -20, "barrier": 26, "error": 1, "type": "addition"}, {"product": "C/C(=C/[C@H]1CO1)O[C@H](C)N(C)C", "reaction_energy": -5, "barrier": 30, "error": 1, "type": "addition"}, {"product": "CC(=O)CC1(C[CH-][NH+](C)C)CO1", "reaction_energy": 30, "barrier": 72, "error": 1, "type": "addition"}]}

* * *

{"reactant": "C=CC(=C)C.c1csc(C2CO2)c1", "reactions_kcal_mol": [{"product": "CC1=CC[C@H]2SC([C@@H]3CO3)=C[C@H]2C1", "reaction_energy": -23, "barrier": 31, "error": 1, "type": "[4+2] cycloaddition"}, {"product": "C=CC(C)(C)[C@H]1O[C@@H]1c1cccs1", "reaction_energy": -24, "barrier": 60, "error": 2, "type": "addition"}]}